[1,2] shift of a group, calculated reaction energy and barrier (gas phase, electronic energies; closed-shell steps only; from a machine-learned potential)

reaction energy, barrier in kcal/mol
C1OCPNO1 → N=[PH]1COCO1: -51.6 ± 0.4, 39.4 ± 0.5
CC1CSS1 → CC1CS1=S: +12.0 ± 0.3, 41.1 ± 2.0
O[C@@H]1PNOC[C@H]1Cl → N=[PH]1OCC(Cl)C1O: -47.1 ± 0.6, 47.5 ± 2.1
CC(F)P(C)CS → CC=P(C)(F)CS: -6.1 ± 0.5, 57.7 ± 0.5
O=[N+]([O-])Cc1cccc(B(O)O)c1 → O=NOCc1cccc(B(O)O)c1: +2.6 ± 0.9, 60.9 ± 0.9
C=NC1=CC1 → C=[N+]1[C-]=CC1: +27.6 ± 0.4, 61.8 ± 2.0
O=C(OO)c1cccc(C[N+](=O)[O-])c1 → O=NOCc1cccc(C(=O)OO)c1: +2.1 ± 1.0, 62.1 ± 1.0
O=[N+]([O-])Cc1cccc(O[N+](=O)[O-])c1 → O=NOCc1cccc(O[N+](=O)[O-])c1: +2.3 ± 1.0, 62.3 ± 1.0
O=[N+]([O-])c1cccc(CBr)c1 → O=NOc1cccc(CBr)c1: +1.4 ± 0.8, 64.6 ± 0.8
Cc1cccc([N+](=O)[O-])c1 → Cc1cccc(ON=O)c1: +2.0 ± 0.7, 64.6 ± 0.7
O=[N+]([O-])c1cccc(C[SiH3])c1 → O=NOc1cccc(C[SiH3])c1: +1.9 ± 0.8, 64.7 ± 0.8
C1CCPOC1 → O=[PH]1CCCC1: -19.4 ± 0.4, 90.0 ± 2.2